Calculated reactions, lowest barriers found (gas phase, no zero-point energy; products apart; ±0.8 kcal/mol)

reactant: O=C/C=C/C(O)Oc1ccccc1
product: O=C[C@@H](/C=C\O)[C@@H]1C=CC=CC1=O
reaction energy: 11.5 kcal/mol
barrier: 38.5 kcal/mol

reactant: O=C/C=C/C(O)Oc1ccccc1
product: O=C/C=C/C=O.Oc1ccccc1
reaction energy: 9.9 kcal/mol
barrier: 46.2 kcal/mol

reactant: O=C/C=C/C(O)Oc1ccccc1
product: C=CC=O.O=COc1ccccc1
reaction energy: 5.5 kcal/mol
barrier: 86.1 kcal/mol


reactant: O=C(/C=C/C(O)C1CC1)[N+](=O)[O-]
product: O=NOC(=O)/C=C/C(O)C1CC1
reaction energy: -11.6 kcal/mol
barrier: 30.2 kcal/mol

reactant: O=C(/C=C/C(O)C1CC1)[N+](=O)[O-]
product: O=C=C[C@@H](ON=O)[C@@H](O)C1CC1
reaction energy: 2.9 kcal/mol
barrier: 32.8 kcal/mol

reactant: O=C(/C=C/C(O)C1CC1)[N+](=O)[O-]
product: O=C=C=CC(O)C1CC1.O=NO
reaction energy: 34.0 kcal/mol
barrier: 44.6 kcal/mol


reactant: CN(C)[C@@H](O)/C=C/C(=O)[C@@H]1CO1
product: CNC.O=C/C=C/C(=O)C1CO1
reaction energy: 14.3 kcal/mol
barrier: 36.7 kcal/mol